Isomers, calculated energies in kJ/mol (electronic energies, gas phase; best shapes found; machine-learned potential, ±3 kJ/mol)

| isomer | energy |
|---|---|
| NC(=O)CCC(O)Br | 0 |
| NC(=O)CC(O)CBr | 16 |
| N=C(O)CCC(O)Br | 64 |
| N/C(O)=C\CC(O)Br | 107 |

| isomer | energy |
|---|---|
| CC1=C2SCN=C2CC1N | 0 |
| CNC1=CC(N)=C(C)C1=S | 20 |
| C/N=C1/CC(N)=C(C)C1=S | 23 |
| C/N=C1/CC(=N)C(C)=C1S | 50 |

| isomer | energy |
|---|---|
| CCCOCBr | 0 |
| COCC(C)Br | 7 |
| COCCCBr | 12 |

| isomer | energy |
|---|---|
| CC(C)C(Br)CCS(C)(=O)=O | 0 |
| CC(C)C(Br)CC=S(C)(=O)O | 189 |
| C=S(=O)(O)CCC(Br)C(C)C | 194 |